Lowest calculated barriers found (gas phase, no zero-point energy; reactants and products apart; from a machine-learned potential, ±0.5 kcal/mol)

NC(=O)CO.NO
1. NOC(N)(O)CO; Ea = 30.9 kcal/mol   reaction energy -0.6 kcal/mol  (addition)
2. N.NOC(=O)CO; Ea = 37.3 kcal/mol   reaction energy +0.2 kcal/mol
3. NC(O)(CO)NO; Ea = 41.8 kcal/mol   reaction energy -0.5 kcal/mol  (addition)